Isomers by computed energy, kcal/mol (gas phase, electronic energies; best shapes found; ±0.6 kcal/mol)

| isomer | energy |
|---|---|
| CNC(=O)CC(C)N | 0.0 |
| C/N=C(/O)CC(C)N | 16.0 |
| CN/C(O)=C/C(C)N | 22.8 |